Computed barriers for different R in [R]CC(=O)C=C with water (addition) (gas phase, no zero-point energy; relative to separate molecules; closed-shell steps only; lowest routes found; from a machine-learned potential)

R = methoxycarbonyl: C=CC(=O)CC(=O)OC.O → COC(=O)CC(=O)C(C)O

| R | barrier (kJ/mol) | reaction energy (kJ/mol) |
|---|---|---|
| bromo | 245 ± 2 | -63 ± 2 |
| hydroxy | 240 ± 1 | -61 ± 1 |
| ethyl | 246 ± 1 | -67 ± 1 |
| allyl | 234 ± 2 | -66 ± 2 |
| nitro | 245 ± 3 | -62 ± 3 |
| methoxy | 247 ± 1 | -67 ± 1 |
| methoxycarbonyl | 245 ± 2 | -69 ± 2 |
| acetyl | 240 ± 2 | -63 ± 2 |
| 4-(trifluoromethyl)phenyl | 247 ± 5 | -62 ± 5 |